Calculated reactions, lowest barriers found (gas phase, no zero-point energy; products apart; closed-shell steps only; from a machine-learned potential, ±0.6 kcal/mol)

{"reactant": "C[C@@H](N)[C@](C)(O)N(C)O", "reactions_kcal_mol": [{"product": "C=N[C@@](C)(O)[C@@H](C)N.O", "barrier": 62.1, "reaction_energy": -23.5, "type": "loss of water"}, {"product": "C=CC(C)(O)N(C)O.N", "barrier": 77.9, "reaction_energy": 19.2, "type": "loss of ammonia"}]}